Computed reactant, transition state and product (electronic energies, gas phase; ±0.8 kcal/mol)

C=C(C)NC(=S)NOC(F)(F)F → C=C(C)N/C(S)=N\OC(F)(F)F ([1,3] hydrogen shift)

19
reactant, positions in Å
N -1.49 -0.24 -1.43
C -1.27 0.10 -0.08
S -2.64 0.30 0.82
N 0.02 0.14 0.26
O -0.42 0.13 -2.30
C -0.04 -0.97 -3.03
F 0.94 -0.57 -3.81
F 0.39 -1.95 -2.26
F -1.03 -1.43 -3.78
C 0.67 0.36 1.49
C -0.12 0.41 2.76
C 2.00 0.47 1.46
H -2.33 0.20 -1.77
H 0.66 0.05 -0.52
H -0.71 -0.49 2.90
H 0.58 0.52 3.59
H -0.81 1.25 2.76
H 2.56 0.43 0.54
H 2.55 0.62 2.38

19
transition state, 30 kcal/mol above the reactant
N -1.41 -0.06 -1.45
C -1.05 0.10 -0.18
S -2.56 0.12 0.64
N 0.22 0.22 0.21
O -0.35 0.11 -2.42
C -0.18 -1.04 -3.11
F 0.77 -0.82 -4.00
F 0.21 -2.04 -2.32
F -1.27 -1.43 -3.74
C 0.77 0.41 1.49
C -0.15 0.46 2.67
C 2.10 0.52 1.59
H -2.65 0.03 -1.04
H 0.88 0.19 -0.55
H -0.73 -0.45 2.76
H 0.44 0.60 3.57
H -0.85 1.29 2.57
H 2.74 0.47 0.72
H 2.56 0.66 2.55

19
product, +5 kcal/mol relative to the reactant
N -1.14 -0.84 -1.33
C -0.92 -0.35 -0.15
S -2.32 -0.45 0.93
N 0.26 0.19 0.24
O 0.07 -0.70 -2.10
C -0.13 -1.25 -3.32
F 1.01 -1.11 -3.98
F -0.43 -2.54 -3.26
F -1.09 -0.64 -4.00
C 0.73 0.71 1.46
C -0.23 0.96 2.58
C 2.03 0.99 1.56
H -3.03 -1.07 -0.02
H 0.96 0.13 -0.49
H -0.65 0.04 2.97
H 0.30 1.45 3.38
H -1.05 1.61 2.26
H 2.72 0.80 0.75
H 2.42 1.42 2.47

Changing bonds at start, saddle and product (Å; atoms numbered as listed): N1–H13 1.01, 1.31, 2.31; S3–H13 2.61, 1.68, 1.34